Isomers by computed energy, kcal/mol (gas phase, no zero-point energy; best shapes found)

isomer,energy
C=C(C)SC1(C)CCCN1,0.0
CC/C(C)=N\CCC(C)=S,3.4 ± 0.7
CC/C(C)=N/CCC(C)=S,3.6 ± 0.7
C=NC(C)(CC)SC(=C)C,14.0 ± 0.7

---

isomer,energy
CC(C)(C)CSC(=O)CC(N)=O,0.0
CC(C)(CS)CC(=O)CC(N)=O,8.0 ± 0.8
CC(C)(C)CSC(=O)CC(=N)O,13.2 ± 0.8

---

isomer,energy
O=C(C[SiH3])SCc1ccco1,0.0
O=C(C[SiH3])S/C=C1/C=CCO1,13.3 ± 0.8
C=C1C=CC(SC(=O)C[SiH3])O1,14.3 ± 0.8
O/C(=C\[SiH3])SCc1ccco1,18.6 ± 0.8
C=C=CC(=O)CSC(=O)C[SiH3],27.3 ± 0.8
C=C1OC=CC1OC(=S)C[SiH3],29.2 ± 0.8

---

isomer,energy
CSC(=O)CCc1ccccc1,0.0
CS/C(O)=C/Cc1ccccc1,20.4 ± 0.8
CS[C@]1(O)CC=C2C=CC=C[C@H]21,35.0 ± 0.9
CSC(=O)CCC1=C=CC=CC1,76.0 ± 0.9

---

isomer,energy
ClCSC1=CCC=CO1,0.0
C#CCCC(=O)SCCl,9.7 ± 0.7
C#CCCC(=S)OCCl,22.4 ± 0.7
ClCSC1CC=C=CO1,47.9 ± 0.7
OC1(SCCl)C=C=CC1,60.9 ± 0.7

---

isomer,energy
C=C1NC=C(C)S1,0.0
C=C=N/C=C(/C)S,23.9 ± 0.5
C=C=NCC(C)=S,27.3 ± 0.5
C=C1S[C@]2(C)N[C@H]12,30.8 ± 0.5
C=C1[N-]CC(C)=[S+]1,45.5 ± 2.1
C=C1[N-]C=C(C)[SH+]1,46.6 ± 0.5